Computed reactant, transition state and product (electronic energies, gas phase; from a machine-learned potential, ±2 kJ/mol)

O=C=C1NCC(S)O1 → O=CC(=O)NCC=S

Start (Å)
O -2.940 1.280 -1.804
C -2.037 0.825 -1.221
C -1.158 0.171 -0.469
N -0.676 0.673 0.756
C 0.773 0.602 0.538
C 0.961 -0.617 -0.389
S 1.483 -2.137 0.435
O -0.312 -0.790 -1.024
H -0.953 0.064 1.517
H 1.085 1.507 0.018
H 1.318 0.510 1.471
H 1.715 -0.441 -1.154
H 0.533 -2.112 1.380

Saddle point (Å), 64 kJ/mol above the start
O -3.115 -0.807 -0.411
C -1.955 -0.645 -0.343
C -0.928 0.453 -0.581
N -0.351 1.030 0.496
C 1.087 0.717 0.531
C 1.137 -0.440 -0.457
S 0.648 -1.986 0.242
O 0.008 0.025 -1.404
H -0.877 1.229 1.328
H 1.672 1.574 0.198
H 1.387 0.403 1.526
H 2.013 -0.496 -1.093
H -0.933 -1.519 0.024

Product (Å), -151 kJ/mol from the start
O -2.759 -0.486 0.896
C -2.397 -0.477 -0.253
C -1.012 -0.008 -0.675
N -0.264 0.460 0.345
C 1.134 0.723 0.155
C 2.032 -0.470 0.345
S 1.562 -1.956 0.748
O -0.679 -0.059 -1.844
H -0.621 0.272 1.268
H 1.273 1.094 -0.861
H 1.459 1.511 0.837
H 3.087 -0.253 0.181
H -3.025 -0.816 -1.089

Changing bonds at start, saddle and product (Å; atoms numbered as listed): C6–O8 1.43, 1.55, 3.51; S7–H13 1.34, 1.66, 5.07; C2–H13 4.69, 1.39, 1.10